Isomers by computed energy, kcal/mol (gas phase, no zero-point energy; best shapes found; ±0.6 kcal/mol)

CC[C@@](Cl)(C(C)=N)[C@H](C)O  0.0
C=C(N)[C@](Cl)(CC)[C@H](C)O  4.5
CC[C@]1(Cl)[C@H](C)O[C@@]1(C)N  7.2

CC1(F)CCCCC1=O  0.0
C[C@@H]1CC(=O)[C@](C)(F)C1  4.2
C[C@@H]1CCC(=O)[C@@]1(C)F  4.3
C[C@@]1(F)CCC[C@@H]1C=O  8.0
C[C@@]12CCCC[C@]1(F)O2  16.4
C/C(F)=C/CCCC=O  24.7
C=CCCC(C)(F)C=O  27.3
C=C(F)CCCCC=O  27.9
C[C@@]1(F)[C@@H]2CCC[C@@]21O  29.3
C=CCC(C)(F)C(=C)O  31.1
C=CCC/C(O)=C(\C)F  33.6